Computed reactions, easiest found (gas phase, no zero-point energy; products apart; closed-shell steps only; from a machine-learned potential, ±0.6 kcal/mol)

{"reactant": "CCC[C@H]1[C@H](C)[C@@]1(C)F", "reactions_kcal_mol": [{"product": "C/C=C(\\CCC)C(C)F", "barrier": 73.5, "reaction_energy": -6.9}, {"product": "CCCC1C(C)=C1C.F", "barrier": 74.3, "reaction_energy": 33.4, "type": "loss of hydrogen fluoride"}, {"product": "CCC/C(CC)=C(/C)F", "barrier": 74.8, "reaction_energy": -8.1}]}